Calculated reactions (gas phase, electronic energies; relative to separate molecules; closed-shell steps only; machine-learned potential)

From C=COC.CCC1C=CCC1

| product | barrier (kcal/mol) |
|---|---|
| CCC1=C[C@@H]([C@H](C)OC)CC1 | 38.6 ± 0.5 |
| CCC1=C[C@@H]([C@@H](C)OC)CC1 | 40.2 ± 0.5 |
| CC[C@@H]1CC=C[C@@H]1CCOC | 42.5 ± 0.5 |

From CN.COCC1C=CCC1

| product | barrier (kcal/mol) |
|---|---|
| CN[C@@H]1CCC[C@H]1COC | 51.9 ± 0.7 |

From C#CCC1C=CCC1.CN

| product | barrier (kcal/mol) |
|---|---|
| CN/C=C\CC1C=CCC1 | 80.0 ± 2.1 |

From CC(=O)OC1C=CCC1.CN

| product | barrier (kcal/mol) |
|---|---|
| CNC(C)=O.OC1C=CCC1 | 37.9 ± 0.8 |
| CN[C@@](C)(O)O[C@@H]1C=CCC1 | 38.5 ± 0.8 |
| CN[C@@H]1CC[C@H](OC(C)=O)C1 | 47.8 ± 0.8 |
| CN[C@@H]1CCC[C@H]1OC(C)=O | 55.9 ± 0.8 |

From CN.NCC1C=CCC1

| product | barrier (kcal/mol) |
|---|---|
| CN[C@@H]1CC[C@H](CN)C1 | 54.0 ± 0.6 |
| NC[C@@H]1CC[C@H](CN)C1 | 85.2 ± 0.6 |
| NC[C@@H]1CCC[C@H]1CN | 91.6 ± 0.6 |

From CN.FC1C=CCC1

| product | barrier (kcal/mol) |
|---|---|
| CN[C@@H]1CC[C@@H](F)C1 | 44.7 ± 0.6 |
| CN[C@@H]1CCC[C@@H]1F | 55.8 ± 0.6 |